Loss of hydrogen bromide, calculated barrier (gas phase, no zero-point energy; closed-shell steps only)

barrier in kcal/mol
C=C1O[C@H](F)[C@H](Cl)O[C@@H]1CBr | Br.C=C1O[C@H](F)[C@H](Cl)OC1=C | 62.1 ± 0.8
CC(Br)/C(N)=N\O | Br.C=C/C(N)=N\O | 53.6 ± 0.5
C/N=C(\N=N)C1(Br)CC1 | Br.C/N=C(\N=N)C1=CC1 | 68.1 ± 2.1
C#C[C@H]1[C@H](C)[C@]1(O)Br | Br.C#C[C@@H]1C(=O)[C@H]1C | 44.9 ± 0.7
C=CC(=C)C(C)(Br)C(C)(C)F | Br.C=CC(=C)C(=C)C(C)(C)F | 47.0 ± 0.8
C/N=C(\N=N)C1(Br)CC1 | Br.C=NC(N=N)=C1CC1 | 63.2 ± 0.6